Calculated relative energies of isomers, kJ/mol (electronic energies, gas phase; best shapes found; machine-learned potential, ±3 kJ/mol)

COC/C=C/C=N  0
COC/C=C\C=N  9
COCC=C=CN  78
C#CC(N)COC  86

BN(N)C#CCC1CN1  0
N[N+]1=C2[BH-]1C2CC1CN1  72
B[N+](=N)/[C-]=C/CC1CN1  144

C[C@@]1(O)CCC[C@H]1CC=O  0
C[C@]1(CC=O)CCC[C@@H]1O  15
CCCC(C)(O)/C=C/C=O  55

Cl[BH-]1C2NC3C[O+]1N2S3  0
Cl[BH2-]C1=[N+]2OCC(N1)S2  58
Cl[BH2-][C@@]12N=[S+][C@@H](CO1)N2  95

N=C1OC[C@H]([C@H](Cl)CCl)[C@@H]1O  0
N=C1OC[C@@]1(CO)[C@H](Cl)CCl  75
N#COC[C@@H](CO)[C@H](Cl)CCl  83

C[C@@H]1OC(=O)O[C@@]1(C)F  0
CC1(C)OC(=O)OC1F  8
CC(=O)C(C)OC(=O)F  43
C=CC(C)(F)OC(=O)O  65
CC(=O)C(C)(F)OC=O  68
C=C(F)C(C)OC(=O)O  75